Lowest calculated barriers found (gas phase, no zero-point energy; products apart; closed-shell steps only; machine-learned potential)

reaction, reaction energy, barrier (kJ/mol)
O=C=C=NCS -> C=S.N#CC=O | -55 ± 2 | 46 ± 2
O=C=C=NCS -> O=C=C=[NH+]C[S-] | 76 ± 9 | 134 ± 2
O=C=C=NCS -> C=NC(S)=C=O | -109 ± 2 | 187 ± 9
O=C=C=NCS -> O=C=C/N=C/S | -115 ± 2 | 218 ± 2
ClCCOc1ccccc1 -> C=CCl.O=C1C=CC=CC1 | 142 ± 3 | 255 ± 3
ClCCOc1ccccc1 -> ClCC[OH+]c1[c-]cccc1 | 363 ± 3 | 367 ± 3
ClCCOc1ccccc1 -> O=CCCl.c1ccccc1 | 40 ± 3 | 432 ± 3
ClCCOc1ccccc1 -> ClCCOC1=CC=C=CC1 | 312 ± 3 | 464 ± 3
ClCCOc1ccccc1 -> ClCCOC1=C=CC=CC1 | 294 ± 3 | 467 ± 3